Computed barriers for different R in [R]C(C)Cl with methanethiolate (substitution at carbon) (electronic energies, gas phase; relative to the pair in contact; products in contact; lowest routes found; machine-learned potential)

R = 2-oxopropyl: CC(=O)CC(C)Cl.C[S-] → CSC(C)CC(C)=O.[Cl-]

barrier, reaction energy (kcal/mol)
formyl: 6.5 ± 0.5, -23.3 ± 0.5
H: 9.3 ± 0.4, -27.6 ± 0.3
4-cyanophenyl: 11.5 ± 0.9, -30.9 ± 0.9
ethyl: 13.3 ± 0.5, -27.8 ± 0.5
trifluoromethoxy: 13.9 ± 0.7, -30.0 ± 0.7
2-oxopropyl: 16.6 ± 0.6, -26.6 ± 0.6